Calculated reactions, lowest barriers found (gas phase, no zero-point energy; products apart; closed-shell steps only; machine-learned potential)

{
  "reactant": "C[C@H]1[C@@H]2CN1C[C@H](F)O2",
  "reactions_kcal_mol": [
    {
      "product": "CC[C@@H]1C=NC[C@H](F)O1",
      "reaction_energy": -24.6,
      "barrier": 58.9,
      "error": 2.1
    }
  ]
}

{
  "reactant": "CBC#CF",
  "reactions_kcal_mol": [
    {
      "product": "CB1C=C1F",
      "reaction_energy": -21.5,
      "barrier": 47.0,
      "error": 0.5
    },
    {
      "product": "CC1=C(F)B1",
      "reaction_energy": -14.7,
      "barrier": 62.6,
      "error": 0.4
    }
  ]
}

{
  "reactant": "C[C@@H](Br)[C@H](C)F",
  "reactions_kcal_mol": [
    {
      "product": "Br.C=CC(C)F",
      "reaction_energy": 23.9,
      "barrier": 57.8,
      "error": 0.5,
      "type": "loss of hydrogen bromide"
    },
    {
      "product": "Br.C/C=C(/C)F",
      "reaction_energy": 19.6,
      "barrier": 58.7,
      "error": 0.5,
      "type": "loss of hydrogen bromide"
    },
    {
      "product": "C=CC(C)Br.F",
      "reaction_energy": 16.6,
      "barrier": 60.3,
      "error": 0.4,
      "type": "loss of hydrogen fluoride"
    },
    {
      "product": "C/C=C(/C)Br.F",
      "reaction_energy": 14.2,
      "barrier": 64.0,
      "error": 0.4,
      "type": "loss of hydrogen fluoride"
    },
    {
      "product": "CC(F)CCBr",
      "reaction_energy": 1.9,
      "barrier": 73.7,
      "error": 0.5
    },
    {
      "product": "CC(C)C(F)Br",
      "reaction_energy": 2.8,
      "barrier": 74.4,
      "error": 0.6
    }
  ]
}

{
  "reactant": "CC1(C)CC(O)C(C)(C)S1",
  "reactions_kcal_mol": [
    {
      "product": "CC1(C)C=CC(C)(C)S1.O",
      "reaction_energy": 12.0,
      "barrier": 70.0,
      "error": 0.7,
      "type": "loss of water"
    },
    {
      "product": "C=C(C)C(O)CC(C)(C)S",
      "reaction_energy": 20.9,
      "barrier": 70.2,
      "error": 0.8
    },
    {
      "product": "CC(C)SC(C)(C)CC=O",
      "reaction_energy": 13.7,
      "barrier": 89.0,
      "error": 0.7
    },
    {
      "product": "CC(C)(C)SC(C)(C)C=O",
      "reaction_energy": 11.6,
      "barrier": 89.6,
      "error": 0.7
    },
    {
      "product": "CC1=CCC(C)(C)S1.CO",
      "reaction_energy": 25.3,
      "barrier": 114.5,
      "error": 0.7,
      "type": "loss of methanol"
    }
  ]
}

{
  "reactant": "C=C(F)[C@]12C[C@H]1O2",
  "reactions_kcal_mol": [
    {
      "product": "C=C(F)C(=C)C=O",
      "reaction_energy": -57.9,
      "barrier": 19.7,
      "error": 0.5
    }
  ]
}

{
  "reactant": "CSCC(N)OC(C)(C)C",
  "reactions_kcal_mol": [
    {
      "product": "CC(C)(C)O.CSCC=N",
      "reaction_energy": 13.1,
      "barrier": 56.0,
      "error": 0.7
    },
    {
      "product": "CS/C=C/OC(C)(C)C.N",
      "reaction_energy": 20.0,
      "barrier": 67.4,
      "error": 0.7,
      "type": "loss of ammonia"
    }
  ]
}